[R]C=CCCl with acetate (substitution at carbon): calculated barriers for 5 substituents R (gas phase, no zero-point energy; relative to the pair in contact; products in contact; lowest routes found; ±0.8 kcal/mol)

R = isopropenyl: C=C(C)/C=C/CCl.CC(=O)[O-] → C=C(C)/C=C/COC(C)=O.[Cl-]

barrier, reaction energy (kcal/mol)
nitro: 13.6, -10.6
isopropenyl: 13.2, -10.8
chloro: 14.2, -8.1
cyclopropyl: 13.3, -11.3
hydroxymethyl: 12.4, -17.1